Lowest calculated barriers found (electronic energies, gas phase; relative to separate molecules; machine-learned potential)

C/C=[N+]1\CC2(C)C(N=O)[B-]12C

| product | barrier (kcal/mol) | reaction energy (kcal/mol) | kind |
|---|---|---|---|
| C/C=[N+]1\CC2(C)C=[N+]([O-])[B-]12C | 15.0 ± 0.8 | -16.5 ± 0.8 | [1,2] shift of a group |
| C/C=[N+]1\C=C(C)[B-]1(C)/C=N\O | 31.7 ± 0.8 | -16.9 ± 0.8 |  |
| C=[B-]1/[N+](=C/C)CC1(C)/C=N/O | 33.3 ± 0.8 | 1.2 ± 0.8 |  |
| C/C=[N+]1\CC2(C)[C]N(O)[B-]12C | 51.5 ± 0.8 | 11.0 ± 0.8 |  |

---

O=C(Br)CP.[S-]c1c[n+]#co1

| product | barrier (kcal/mol) | reaction energy (kcal/mol) | kind |
|---|---|---|---|
| O=C(Br)CPC1N=CC(=S)O1 | -1.5 ± 2.1 | -77.5 ± 0.8 | addition |
| PC/C(Br)=[O+]\c1ncc([S-])o1 | -1.0 ± 0.8 | -22.1 ± 2.2 | addition |